Substituent effects on [R]CC(=O)SC with hydrogen sulfide, computed (electronic energies, gas phase; reactants and products apart; lowest routes found; from a machine-learned potential)

R = trifluoromethoxy: CSC(=O)COC(F)(F)F.S → CS.O=C(S)COC(F)(F)F

R,barrier / kcal/mol,reaction energy / kcal/mol
trifluoromethoxy,41.6 ± 0.8,5.4 ± 0.8
4-methoxyphenyl,38.4 ± 1.0,5.3 ± 1.0
dimethylphosphino,40.3 ± 0.7,6.3 ± 0.6
fluoromethyl,39.6 ± 0.6,5.5 ± 0.6
2-furyl,39.8 ± 0.8,5.1 ± 0.8
difluoromethyl,42.8 ± 0.7,5.8 ± 0.6
hydroxy,39.5 ± 0.5,5.3 ± 0.5
trimethylsilyl,43.7 ± 0.7,5.1 ± 0.7
amino,41.1 ± 0.5,4.9 ± 0.5
trifluoromethyl,43.0 ± 0.7,6.0 ± 0.7